Calculated reactions, lowest barriers found (gas phase, electronic energies; products apart; closed-shell steps only)

From C=C(S)[C@@H](C)[C@@H](C)Cl
- C=CC(C)C(=C)S.Cl: Ea = 56.4 ± 0.6 kcal/mol, ΔE 21.8 ± 0.6 kcal/mol
- C=C(S)/C(C)=C\C.Cl: Ea = 57.3 ± 0.6 kcal/mol, ΔE 17.7 ± 0.6 kcal/mol
- C[C@@H](Cl)[C@]1(C)C[C@@H]1S: Ea = 76.6 ± 2.1 kcal/mol, ΔE 6.0 ± 0.6 kcal/mol
- C=C=S.CCC(C)Cl: Ea = 78.2 ± 0.6 kcal/mol, ΔE 24.1 ± 0.6 kcal/mol
- C=C=C(C)C(C)Cl.S: Ea = 84.6 ± 0.6 kcal/mol, ΔE 32.0 ± 0.6 kcal/mol
- C[C@@H]1[C@H](S)CC[C@H]1Cl: Ea = 109.2 ± 0.6 kcal/mol, ΔE -13.3 ± 0.6 kcal/mol